Computed reactions, easiest found (gas phase, no zero-point energy; products apart; machine-learned potential)

reactant: C/C(=C/N)C1=CC1
product: CC(C=N)=C1CC1
barrier: 125 ± 2 kJ/mol
reaction energy: -61 ± 2 kJ/mol

reactant: CC1(Br)CCOCOC1=O
product: Br.C=C1CCOCOC1=O
barrier: 215 ± 3 kJ/mol
reaction energy: 81 ± 3 kJ/mol

reactant: CC1(Br)CCOCOC1=O
product: Br.CC1=CCOCOC1=O
barrier: 251 ± 3 kJ/mol
reaction energy: 75 ± 3 kJ/mol

reactant: CC1(Br)CCOCOC1=O
product: CC(Br)(C=O)CCOC=O
barrier: 257 ± 3 kJ/mol
reaction energy: -1 ± 3 kJ/mol

reactant: CC1(Br)CCOCOC1=O
product: CC1(Br)CCOC1.O=C=O
barrier: 321 ± 3 kJ/mol
reaction energy: -70 ± 3 kJ/mol

reactant: CC1(Br)CCOCOC1=O
product: C=O.CC1(Br)CCOC1=O
barrier: 333 ± 3 kJ/mol
reaction energy: 44 ± 3 kJ/mol

reactant: CC1(Br)CCOCOC1=O
product: CC1(Br)CCOCO1.[C-]#[O+]
barrier: 418 ± 3 kJ/mol
reaction energy: 36 ± 3 kJ/mol

reactant: CC1(Br)CCOCOC1=O
product: C/C(Br)=C1/OCOC(C)O1
barrier: 434 ± 3 kJ/mol
reaction energy: 92 ± 3 kJ/mol

reactant: CC1(Br)CCOCOC1=O
product: CCC(C)(Br)C(=O)OC=O
barrier: 450 ± 9 kJ/mol
reaction energy: -36 ± 3 kJ/mol

reactant: CN=C=C(C#N)C(C)O
product: CC=O.CNC#CC#N
barrier: 193 ± 3 kJ/mol
reaction energy: 115 ± 3 kJ/mol

reactant: CN=C=C(C#N)C(C)O
product: CC=O.CN=C=C=C=N
barrier: 222 ± 3 kJ/mol
reaction energy: 168 ± 3 kJ/mol

reactant: CN=C=C(C#N)C(C)O
product: CC=O.CN=C=CC#N
barrier: 273 ± 3 kJ/mol
reaction energy: 93 ± 3 kJ/mol

reactant: CN=C=C(C#N)C(C)O
product: C=CC(=C=NC)C#N.O
barrier: 290 ± 3 kJ/mol
reaction energy: 51 ± 3 kJ/mol

reactant: CN=C=C(C#N)C(C)O
product: C=CO.CN=C=C=C=N
barrier: 291 ± 3 kJ/mol
reaction energy: 207 ± 3 kJ/mol

reactant: CN=C=C(C#N)C(C)O
product: CNC1=C(C#N)C(C)O1
barrier: 325 ± 3 kJ/mol
reaction energy: -15 ± 3 kJ/mol

reactant: CN=C=C(C#N)C(C)O
product: C.CN=C=C(C#N)C=O
barrier: 385 ± 3 kJ/mol
reaction energy: 44 ± 3 kJ/mol